Lowest calculated barriers found (electronic energies, gas phase; products apart; ±0.4 kcal/mol)

Reactant: CO[C@](C)(C=O)[C@@H](C)O
Product: CO[C@@]1(C)[C@@H](C)O[C@@H]1O
Barrier: 49.4 kcal/mol
Reaction energy: 8.0 kcal/mol

Reactant: CO[C@](C)(C=O)[C@@H](C)O
Product: C=CC(C)(C=O)OC.O
Barrier: 72.4 kcal/mol
Reaction energy: 15.7 kcal/mol

Reactant: CO[C@](C)(C=O)[C@@H](C)O
Product: CC=O.COC(C)C=O
Barrier: 92.8 kcal/mol
Reaction energy: 15.4 kcal/mol